Computed reactions, easiest found (gas phase, no zero-point energy; products apart; closed-shell steps only; from a machine-learned potential, ±0.5 kcal/mol)

# C#CCC(CCC=C)C(=O)O
- C[C@H]1C=C=C[C@@H](C(=O)O)CC1: ΔE -7 kcal/mol; barrier 48 kcal/mol

# CSCCC(=O)O
- C=CC(=O)O.CS: ΔE 23 kcal/mol; barrier 64 kcal/mol  (loss of methanethiol)
- CSCC=C(O)O: ΔE 23 kcal/mol; barrier 74 kcal/mol  ([1,3] hydrogen shift)
- CCSC.O=C=O: ΔE -5 kcal/mol; barrier 76 kcal/mol  (loss of carbon dioxide)
- CSCC=C=O.O: ΔE 37 kcal/mol; barrier 79 kcal/mol  (loss of water)
- O.O=C1CCSC1: ΔE 14 kcal/mol; barrier 79 kcal/mol  (loss of water)
- OC1(O)CCSC1: ΔE 6 kcal/mol; barrier 80 kcal/mol
- CSC1CC1(O)O: ΔE 37 kcal/mol; barrier 83 kcal/mol
- C=CSC.O.[C-]#[O+]: ΔE 37 kcal/mol; barrier 92 kcal/mol